Calculated reactions, lowest barriers found (gas phase, electronic energies; products apart; closed-shell steps only; ±2 kJ/mol)

Reactions of C[C@@H]1[C@@H](C)[C@]2(O)BNN12

| product | barrier (kJ/mol) | reaction energy (kJ/mol) | kind |
|---|---|---|---|
| C[C@H]1NNBC(=O)[C@@H]1C | 192 | -157 |  |
| C[C@@H]1[C@@H](C)[C@]2(O)[BH2-]N=[N+]12 | 204 | +152 | [1,2] hydrogen shift |
| CCC(C)N1NBC1=O | 320 | -66 |  |

Reactions of C/C=N\C(F)=C/CN

| product | barrier (kJ/mol) | reaction energy (kJ/mol) | kind |
|---|---|---|---|
| CC1[N-]C(F)=CC[NH2+]1 | 90 | +62 | ring closure (ring of 6) |
| CC/N=C(F)\C=C\N | 118 | -59 | [1,5] hydrogen shift |
| C[C@@H]1N=C(F)[C@H]1CN | 177 | -9 | ring closure (ring of 4) |
| C=C/N=C(\F)CCN | 238 | -35 | [1,5] hydrogen shift |
| C/C=N\C#CCN.F | 261 | +118 | loss of hydrogen fluoride |